Computed reactions and their energies (electronic energies, gas phase; products apart; closed-shell steps only; from a machine-learned potential, ±0.6 kcal/mol)

COC1(CO)CCN1
  CO.OCC1=NCC1   energy change 18.1 kcal/mol  (loss of methanol)
  C=C(CO)OC.C=N   energy change 20.6 kcal/mol  (retro-[2+2] cycloaddition)